[1,3] hydrogen shift, calculated reaction energy (gas phase, no zero-point energy; closed-shell steps only)

reaction energy in kcal/mol
- CN=C=C=C(O)C(P)Cl → CN=C=CC(=O)C(P)Cl: -24.1 ± 0.6
- NC(=S)OC=S → N=C(S)OC=S: 12.5 ± 0.4
- C/C=C(\NC(=S)N=O)OC → C/C=C(\N=C(/[S-])N=O)[OH+]C: 48.4 ± 0.7
- S=CC1C=CCC1 → S/C=C1\C=CCC1: -4.7 ± 0.5
- CN(NC(N)=O)C(C)(O)Br → CN(NC(=N)O)C(C)(O)Br: 14.8 ± 0.7
- CC(C=S)CO → C/C(=C/S)CO: 0.9 ± 0.4
- C=C1C=CSCC1N=O → C=C1C=C[S+]=CC1N[O-]: 27.5 ± 2.1
- CCC(=C=S)[Si](C)(C)F → C/C=C(/C=S)[Si](C)(C)F: 1.6 ± 0.6
- C=C(NSNO)C(=C)SC → C=C(SC)/C(C)=N\SNO: -2.9 ± 0.7
- CC1=NO[Si]2(CS2)C1 → C=C1C[Si]2(CS2)ON1: 16.1 ± 0.6
- B[C@@H](C)[C@H](C)/C=N/C → BC(C)/C(C)=C/NC: 4.6 ± 0.6
- C[C@@H](N)C(=O)[C@@H](C)F → C/C(F)=C(\O)C(C)N: 8.3 ± 0.6
- C[C@@H](N)C(=O)[C@@H](C)F → C/C(N)=C(\O)C(C)F: 8.3 ± 0.6
- N[C@@H]1C(=O)C[C@@H](O)C(=O)C1=O → N[C@H]1C(=O)C(=O)[C@H](O)C=C1O: 7.4 ± 0.8
- CCCC(=S)NC(C)=O → C=C(O)NC(=S)CCC: 16.5 ± 0.6